Calculated reaction energies (gas phase, electronic energies; products apart; closed-shell steps only; ±0.019 eV)

C=C(CC)[C@H](C)[C@H](O)C(C)C

| product | reaction energy (eV) | kind |
|---|---|---|
| C=CC(O)C(C)C.C=CCC | +1.14 |  |